Calculated barriers (electronic energies, gas phase; relative to separate molecules; closed-shell steps only; from a machine-learned potential)

# CC(CN=S)CC(=O)CCS

| product | barrier (eV) |
|---|---|
| C[C@@H]1C=NS[C@](O)(CCS)C1 | 1.20 ± 0.09 |
| CC1C=C(CCS)OSNC1 | 1.36 ± 0.09 |
| C=CCC(=O)CCS.C=NS | 1.81 ± 0.09 |
| C=C(O)CC(C)CN=S.C=S | 1.93 ± 0.09 |
| CC(/C=N/S)CC(=O)CCS | 2.35 ± 0.09 |
| C=C(O)CCS.C=CCN=S | 2.82 ± 0.09 |

# NOC(=S)Cl.SCCS

| product | barrier (eV) |
|---|---|
| NOC(S)(Cl)SCCS | 1.25 ± 0.03 |
| NO[C@@](S)(Cl)[C@H](S)CS | 3.46 ± 0.03 |

# CS(=O)(=O)CO.[CH2-][S+](C)C

| product | barrier (eV) |
|---|---|
| CS(=O)([O-])=CO.C[S+](C)C | 3.01 ± 0.03 |
| C[S+](C)C=S(C)([O-])(O)CO | 3.27 ± 0.03 |